Calculated reaction path (gas phase, no zero-point energy; ±3 kJ/mol)

C/N=C(/C)N1[C]C(O)=CC1 → C=CC(O)=C=N/C(C)=N\C (ring opening)

Reactant (Å):
C -0.432 2.086 -1.379
N 0.229 2.183 -0.092
C 0.504 1.143 0.568
C 1.217 1.197 1.879
N 0.180 -0.191 0.119
C -1.023 -0.879 0.618
C -0.952 -2.165 -0.126
C 0.153 -2.124 -0.896
O 0.588 -3.087 -1.732
C 0.902 -0.858 -0.757
H 0.307 2.280 -2.155
H -1.185 2.870 -1.435
H -0.892 1.119 -1.582
H 1.366 2.231 2.170
H 0.650 0.676 2.651
H 2.179 0.694 1.783
H -1.908 -0.282 0.386
H -0.964 -0.996 1.703
H -1.675 -2.959 -0.041
H 1.397 -2.751 -2.130

Transition state (Å), 131 kJ/mol above it:
C -0.716 2.412 -1.124
N 0.148 2.359 0.044
C 0.591 1.231 0.417
C 1.484 1.088 1.607
N 0.230 0.028 -0.263
C -1.448 -1.115 0.490
C -0.927 -2.243 -0.172
C 0.356 -2.192 -0.668
O 0.920 -3.237 -1.309
C 1.013 -0.942 -0.484
H -0.127 2.274 -2.033
H -1.183 3.392 -1.166
H -1.484 1.639 -1.107
H 1.677 2.066 2.035
H 1.016 0.446 2.354
H 2.417 0.610 1.310
H -2.505 -0.896 0.397
H -0.992 -0.748 1.400
H -1.570 -3.057 -0.481
H 1.744 -2.930 -1.699

Product (Å), at 2 kJ/mol:
C -0.463 2.994 -0.877
N 0.447 2.582 0.176
C 0.879 1.393 0.201
C 1.813 0.916 1.267
N 0.535 0.436 -0.819
C -2.206 -1.931 0.416
C -1.207 -2.591 -0.176
C 0.116 -2.047 -0.451
O 1.117 -2.997 -0.567
C 0.357 -0.750 -0.540
H -0.466 2.328 -1.739
H -0.195 4.001 -1.185
H -1.471 3.038 -0.464
H 2.019 1.729 1.956
H 1.373 0.075 1.803
H 2.746 0.568 0.822
H -3.177 -2.389 0.534
H -2.077 -0.924 0.788
H -1.342 -3.614 -0.509
H 1.841 -2.632 -1.082

Changing bonds at start, saddle and product (Å; atoms numbered as listed): N5–C6 1.47, 2.17, 3.83